Ring closure (ring of 4), calculated barrier (electronic energies, gas phase; closed-shell steps only; machine-learned potential, ±0.5 kcal/mol)

barrier in kcal/mol
- C=C(N)/C(=C\N)COC → COCC1=C(N)CC1N: 53
- N=C=C(N)/C=C/O → N=C1C(N)=CC1O: 25
- C#CC(N)=C=C(C)Cl → C/C(Cl)=C1/C=C=C1N: 54
- C/C=C(/N)N=O → CC1ON=C1N: 40
- CC(Cl)/C(F)=C(Br)\C=C/N → C[C@@H](Cl)[C@@]1(F)C(Br)=C[C@@H]1N: 49
- O=C=C1C=CC2CC(=S)N1C2 → O=C1C2=C[C@@H]1[C@H]1CC(=S)N2C1: 80
- C/N=N/C=C(/C)Br → CN1N=CC1(C)Br: 43
- C=C/C(O)=C(/Cl)OCC → CCOC1(Cl)CC=C1O: 47
- C=NC(O)=S → OC1=NCS1: 26
- O=C/C=C\Br → BrC1C=CO1: 59
- C=C=C1SCC(C)C1=O → C=C1OC2=C1SCC2C: 55
- C=C(F)N=O → FC1=NOC1: 39